Lowest calculated barriers found (gas phase, no zero-point energy; reactants and products apart; from a machine-learned potential)

{"reactant": "CC(O)CSCN", "reactions_kcal_mol": [{"product": "C=N.CC(O)CS", "reaction_energy": 21.4, "barrier": 50.5, "error": 0.5}, {"product": "CC1CSCO1.N", "reaction_energy": 5.5, "barrier": 69.1, "error": 0.5, "type": "loss of ammonia"}, {"product": "C/C=C/SCN.O", "reaction_energy": 13.0, "barrier": 70.8, "error": 0.5, "type": "loss of water"}, {"product": "C=C(C)O.NCS", "reaction_energy": 18.4, "barrier": 75.4, "error": 2.1}, {"product": "CC=O.CSCN", "reaction_energy": 15.2, "barrier": 90.3, "error": 0.5, "type": "loss of acetaldehyde"}, {"product": "C.NCSCC=O", "reaction_energy": 13.4, "barrier": 90.5, "error": 0.5, "type": "loss of methane"}]}

{"reactant": "C/C(Br)=C(/N)F.CC(C)=NC=S", "reactions_kcal_mol": [{"product": "CC(C)(NC=S)C(C)(Br)C(=N)F", "reaction_energy": -31.8, "barrier": 24.8, "error": 0.8, "type": "addition"}, {"product": "CC1(C)N=CS[C@](C)(Br)[C@@]1(N)F", "reaction_energy": -32.6, "barrier": 29.9, "error": 0.9, "type": "[4+2] cycloaddition"}]}